Computed reactions, easiest found (gas phase, electronic energies; products apart; closed-shell steps only)

Reactant: CC[C@H](OC)[C@@H](SC)C(=O)S
Product: CC[C@H](OC)[C@@H](SC)C(O)=S
Barrier: 31.6 ± 0.8 kcal/mol
Reaction energy: 2.9 ± 0.8 kcal/mol

Reactant: CC[C@H](OC)[C@@H](SC)C(=O)S
Product: CCC(CSC)OC.O=C=S
Barrier: 67.9 ± 0.8 kcal/mol
Reaction energy: -6.4 ± 0.8 kcal/mol

Reactant: CC[C@H](OC)[C@@H](SC)C(=O)S
Product: CO[C@H]1CC[C@](O)(S)[C@@H]1SC
Barrier: 85.0 ± 0.8 kcal/mol
Reaction energy: -0.6 ± 0.8 kcal/mol

Reactant: CC[C@H](OC)[C@@H](SC)C(=O)S
Product: CC.CO/C=C(\SC)C(=O)S
Barrier: 92.1 ± 0.8 kcal/mol
Reaction energy: 16.5 ± 0.8 kcal/mol


Reactant: CC[C@]1(OC)C[C@H]1N
Product: CCC(C)(C=N)OC
Barrier: 59.0 ± 0.6 kcal/mol
Reaction energy: -13.0 ± 0.6 kcal/mol

Reactant: CC[C@]1(OC)C[C@H]1N
Product: CC/C(OC)=C(\C)N
Barrier: 68.3 ± 2.1 kcal/mol
Reaction energy: -13.9 ± 0.6 kcal/mol

Reactant: CC[C@]1(OC)C[C@H]1N
Product: CCC(/C=C/N)OC
Barrier: 69.7 ± 2.1 kcal/mol
Reaction energy: -10.7 ± 0.6 kcal/mol


Reactant: CC(C)C#CN=C=O
Product: CC1(C)C=C1N=C=O
Barrier: 68.8 ± 0.6 kcal/mol
Reaction energy: 14.0 ± 0.6 kcal/mol

Reactant: CC(C)C#CN=C=O
Product: CC(C)=C=C=NC=O
Barrier: 75.4 ± 0.6 kcal/mol
Reaction energy: 15.8 ± 0.6 kcal/mol


Reactant: C/C(N)=C1/CCC(O)C1=S
Product: C=C(N)C1=C(S)C(O)CC1
Barrier: 28.4 ± 0.7 kcal/mol
Reaction energy: 13.3 ± 0.7 kcal/mol

Reactant: C/C(N)=C1/CCC(O)C1=S
Product: C/C(N)=C1/CC=CC1=S.O
Barrier: 72.4 ± 0.7 kcal/mol
Reaction energy: 10.6 ± 0.7 kcal/mol

Reactant: C/C(N)=C1/CCC(O)C1=S
Product: CC(N)C(=C=S)CCC=O
Barrier: 83.1 ± 0.7 kcal/mol
Reaction energy: 29.6 ± 0.7 kcal/mol

Reactant: C/C(N)=C1/CCC(O)C1=S
Product: C=C(C(C)=N)C(=S)C(C)O
Barrier: 101.6 ± 0.7 kcal/mol
Reaction energy: 25.7 ± 0.7 kcal/mol